Easiest reactions found, calculated (gas phase, electronic energies; products apart, ions in contact; closed-shell steps only)

reaction, reaction energy, barrier (kcal/mol)
CSNP(Cl)C1CCOC1 >> CS/N=P/C1CCOC1.Cl  +40.4 ± 0.7  47.3 ± 0.8
CSNP(Cl)C1CCOC1 >> CSN/P=C1\CCOC1.Cl  +42.2 ± 0.7  56.3 ± 0.7
CSNP(Cl)C1CCOC1 >> C1CCOC1.CS/N=P\Cl  +25.6 ± 0.7  84.6 ± 0.7
CSNP(Cl)C1CCOC1 >> C=CC(CO)P(Cl)NSC  +11.4 ± 0.7  85.8 ± 0.7
CC12NC=C1SC2=S >> CC1=C(C=N)SC1=S  -36.9 ± 0.6  23.1 ± 0.6
CC12NC=C1SC2=S >> CC1(C#[S+])NC=C1[S-]  +16.9 ± 2.1  27.7 ± 2.1
CC12NC=C1SC2=S >> C[C@]12N=C[C@]13S[C@]23S  +29.6 ± 0.6  45.5 ± 0.6
CC12NC=C1SC2=S >> C#CC(C)=N.S=C=S  -25.5 ± 0.6  54.6 ± 2.1
CC12NC=C1SC2=S >> CC1(C=S)N=CC1=S  -18.7 ± 0.6  57.2 ± 0.7
CC12NC=C1SC2=S >> C[C@]12N=C[C@H]1SC2=S  -29.6 ± 0.6  90.9 ± 0.6
C=CCNC(C)=S >> C=CC/N=C(\C)S  +12.6 ± 0.5  38.8 ± 0.5
C=CCNC(C)=S >> C=CCSC(C)=N  +5.4 ± 0.5  44.0 ± 0.5
C=CCNC(C)=S >> C=C1NCC(C)S1  -2.9 ± 0.5  54.0 ± 0.5
C=CCNC(C)=S >> C=C1NCCCS1  +0.1 ± 0.5  59.3 ± 0.5
C=CCNC(C)=S >> C=CCNC(=C)S  +18.5 ± 0.5  59.8 ± 0.5
C=CCNC(C)=S >> CC1=NCC(C)S1  -15.5 ± 0.5  64.5 ± 0.5
C=CCNC(C)=S >> CC1NC=CCS1  -3.5 ± 0.5  68.7 ± 0.5
C=CCNC(C)=S >> CC1=NCCCS1  -11.2 ± 0.5  70.0 ± 0.5
C=CCNC(C)=S >> C.C=CCN=C=S  +13.4 ± 0.5  90.1 ± 0.5
CCNCCC(C)(N)P >> CCNCCC(C)=N.P  +12.8 ± 0.6  50.0 ± 0.6
CCNCCC(C)(N)P >> CC(N)=P.CCNCC  +10.3 ± 0.6  84.9 ± 0.6
CCNCCC(C)(N)P >> C.C=NCCC(C)(N)P  +15.2 ± 0.6  86.0 ± 2.1
CCNCCC(C)(N)P >> C.CCNCCC(N)=P  +8.9 ± 0.6  86.1 ± 0.6
CC1=C(OC=O)CC(N)=C=C1 >> C=C1C=C=C(N)CC1=O.C=O  +24.7 ± 0.8  59.7 ± 0.9
CC1=C(OC=O)CC(N)=C=C1 >> CC1=CC#CCC1(N)OC=O  +18.4 ± 0.8  84.5 ± 0.8
CC(C)(N)C(S)(Br)[SiH2]O >> CC(C)(N)[C@H](S)[Si@H](O)Br  -39.2 ± 0.6  32.0 ± 0.6
CC(C)(N)C(S)(Br)[SiH2]O >> Br.CC(C)(N)C(=S)[SiH2]O  +17.9 ± 0.7  33.4 ± 0.6
CC(C)(N)C(S)(Br)[SiH2]O >> CC(C)=N.O[SiH2]C(S)Br  +18.7 ± 0.6  66.6 ± 0.7
CC(C)(N)C(S)(Br)[SiH2]O >> CC(C)=[NH2+].O[SiH2]C=S.[Br-]  +19.8 ± 0.7  69.2 ± 0.6